Computed activation energies (electronic energies, gas phase; closed-shell steps only; machine-learned potential)

product, barrier (eV)

COC(S)B(C)N
CB(N)C=S.CO	1.73 ± 0.02  (loss of methanol)
C.COC1SB1N	2.47 ± 0.02  (loss of methane)
CBN.COC=S	2.75 ± 0.02
CB(N)C=O.CS	3.45 ± 0.02  (loss of methanethiol)

---

C[C@H](F)[C@](N)(Cl)Br
Br.CC(F)C(=N)Cl	1.04 ± 0.02  (loss of hydrogen bromide)
CC(F)C(=N)Br.Cl	1.31 ± 0.02  (loss of hydrogen chloride)
C=CC(N)(Cl)Br.F	2.64 ± 0.02  (loss of hydrogen fluoride)

---

C=C1O[C@H](F)[C@H](Cl)O[C@@H]1CBr
O=CC(F)O/C(=C/CBr)CCl	2.44 ± 0.03
Br.C=C1O[C@H](F)[C@H](Cl)OC1=C	2.69 ± 0.04  (loss of hydrogen bromide)
C/C(=C/CBr)OC(F)C(=O)Cl	2.74 ± 0.03
C=C(/C=C/Br)O[C@H](F)[C@@H](O)Cl	2.92 ± 0.03
O=C1C[C@H](F)[C@H](Cl)O[C@@H]1CBr	3.64 ± 0.09  ([1,3] shift of a group)